Loss of hydrogen fluoride: 4 computed examples (electronic energies, gas phase; products apart; closed-shell steps only; ±0.5 kcal/mol)

(reaction energy; kcal/mol)
FC1CCN=N1 → C1=CN=NC1.F: +10
ON/C=C/F → C#CNO.F: +29
CC1=C(O)C(F)C1 → CC1=C(O)C=C1.F: +51
CNC(C)CF → CNC1CC1.F: +21